Isomers, calculated energies in kcal/mol (gas phase, no zero-point energy; best shapes found; from a machine-learned potential)

| isomer | energy |
|---|---|
| C/C(CCl)=N\SN/C=C\F | 0.0 |
| C[C@@](CCl)(N=S)[C@@H](F)C=N | 12.6 ± 2.1 |
| CC1(CCl)C(F)C=N[NH+]1[S-] | 18.1 ± 2.1 |

| isomer | energy |
|---|---|
| NC(=O)C1SCCS1 | 0.0 |
| NC1SCCSC1=O | 14.0 ± 0.6 |
| N=CC1(O)SCCS1 | 23.1 ± 0.6 |
| NC1OC12SCCS2 | 36.1 ± 0.6 |
| C=CS[C@@]1(S)O[C@@H]1N | 56.7 ± 0.6 |